Easiest reactions found, calculated (gas phase, no zero-point energy; reactants and products apart; closed-shell steps only)

Reactant: C=C(F)C(C)N(C)C
Product: C=C=C(C)N(C)C.F
Barrier: 321 ± 2 kJ/mol
Reaction energy: 93 ± 2 kJ/mol

Reactant: C=C(F)C(C)N(C)C
Product: C[C@H]1C[C@]1(F)N(C)C
Barrier: 341 ± 3 kJ/mol
Reaction energy: 5 ± 2 kJ/mol

* * *

Reactant: C/N=C/C1=CNC1(C)CCF
Product: C/N=C/C(C=N)=C(/C)CCF
Barrier: 134 ± 3 kJ/mol
Reaction energy: -50 ± 3 kJ/mol

Reactant: C/N=C/C1=CNC1(C)CCF
Product: C/N=C/C1=C(C)N=C1.CCF
Barrier: 384 ± 3 kJ/mol
Reaction energy: 199 ± 3 kJ/mol

* * *

Reactant: C#CC(=O)C(C)(C)C(S)CO
Product: C=C1SC(CO)C(C)(C)C1=O
Barrier: 220 ± 9 kJ/mol
Reaction energy: -163 ± 3 kJ/mol

Reactant: C#CC(=O)C(C)(C)C(S)CO
Product: CC1(C)C(O)=C=COCC1S
Barrier: 230 ± 3 kJ/mol
Reaction energy: 27 ± 3 kJ/mol

Reactant: C#CC(=O)C(C)(C)C(S)CO
Product: C#CC(=O)C(C)C.OCC=S
Barrier: 343 ± 3 kJ/mol
Reaction energy: 90 ± 3 kJ/mol

Reactant: C#CC(=O)C(C)(C)C(S)CO
Product: C#CC(OSCCO)=C(C)C
Barrier: 348 ± 3 kJ/mol
Reaction energy: 95 ± 3 kJ/mol

Reactant: C#CC(=O)C(C)(C)C(S)CO
Product: C#CC(=O)C(C)(C)C=S.CO
Barrier: 464 ± 3 kJ/mol
Reaction energy: 109 ± 3 kJ/mol

* * *

Reactant: C=CC/C(=C/C)OC=C
Product: C=CC[C@]1(C=C)O[C@H]1C
Barrier: 198 ± 2 kJ/mol
Reaction energy: 10 ± 2 kJ/mol

Reactant: C=CC/C(=C/C)OC=C
Product: C/C=C1/C=CCC(C)O1
Barrier: 206 ± 2 kJ/mol
Reaction energy: -122 ± 2 kJ/mol

Reactant: C=CC/C(=C/C)OC=C
Product: C#C.C=CCC(=O)CC
Barrier: 252 ± 2 kJ/mol
Reaction energy: 83 ± 2 kJ/mol

* * *

Reactant: C=C(C)C#CC(C)OC
Product: C=C(C)C=C=CC.C=O
Barrier: 197 ± 2 kJ/mol
Reaction energy: 37 ± 2 kJ/mol

Reactant: C=C(C)C#CC(C)OC
Product: C#CC(=C)C.C=COC
Barrier: 376 ± 2 kJ/mol
Reaction energy: 102 ± 2 kJ/mol

Reactant: C=C(C)C#CC(C)OC
Product: C#CC.C#CC(C)OC
Barrier: 527 ± 2 kJ/mol
Reaction energy: 173 ± 2 kJ/mol

* * *

Reactant: C=CN(C#CC)C(Br)C=O
Product: Br.C=CN(C#CC)C=C=O
Barrier: 195 ± 3 kJ/mol
Reaction energy: 116 ± 3 kJ/mol

Reactant: C=CN(C#CC)C(Br)C=O
Product: C=CN=C=C(C)O/C=C/Br
Barrier: 204 ± 3 kJ/mol
Reaction energy: 37 ± 3 kJ/mol

Reactant: C=CN(C#CC)C(Br)C=O
Product: C=C=C1[C@H](C)N1[C@@H](Br)C=O
Barrier: 265 ± 3 kJ/mol
Reaction energy: 56 ± 3 kJ/mol

Reactant: C=CN(C#CC)C(Br)C=O
Product: C#C.CC=C=NC(Br)C=O
Barrier: 267 ± 3 kJ/mol
Reaction energy: 113 ± 3 kJ/mol

Reactant: C=CN(C#CC)C(Br)C=O
Product: C=C=[C-]/[N+](=C\C)C(Br)C=O
Barrier: 280 ± 3 kJ/mol
Reaction energy: 154 ± 3 kJ/mol

* * *

Reactant: Br/C(=C1/CO1)C1CCSS1
Product: O=C/C=C(/Br)C1CCSS1
Barrier: 260 ± 9 kJ/mol
Reaction energy: -125 ± 3 kJ/mol

* * *

Reactant: CN(CF)PN.O=c1ooc(S)c1Cl
Product: CN(CF)P=N.OC1=C(Cl)C(S)OO1
Barrier: 137 ± 4 kJ/mol
Reaction energy: 94 ± 4 kJ/mol

* * *

Reactant: C[C@H]1NOP(C(=O)Br)[C@@H]1P
Product: C[C@H]1NOP(Br)[C@@H]1P.[C-]#[O+]
Barrier: 104 ± 3 kJ/mol
Reaction energy: -50 ± 3 kJ/mol

Reactant: C[C@H]1NOP(C(=O)Br)[C@@H]1P
Product: Br.C[C@H]1NOP2C(=O)P[C@H]12
Barrier: 213 ± 3 kJ/mol
Reaction energy: 79 ± 3 kJ/mol

Reactant: C[C@H]1NOP(C(=O)Br)[C@@H]1P
Product: CC(C=P)NO/P=C(/O)Br
Barrier: 236 ± 3 kJ/mol
Reaction energy: 181 ± 3 kJ/mol

Reactant: C[C@H]1NOP(C(=O)Br)[C@@H]1P
Product: C[C@H]1NOP(C=O)[C@@H]1PBr
Barrier: 256 ± 3 kJ/mol
Reaction energy: -19 ± 3 kJ/mol

* * *

Reactant: C=C(Cl)CC(C)(CC)CO
Product: C=C(C)Cl.C=C(CC)CO
Barrier: 247 ± 3 kJ/mol
Reaction energy: 94 ± 3 kJ/mol

Reactant: C=C(Cl)CC(C)(CC)CO
Product: CC[C@]1(C)CO[C@@](C)(Cl)C1
Barrier: 258 ± 3 kJ/mol
Reaction energy: -78 ± 3 kJ/mol

Reactant: C=C(Cl)CC(C)(CC)CO
Product: CC[C@]1(C)CO[C@](C)(Cl)C1
Barrier: 262 ± 3 kJ/mol
Reaction energy: -78 ± 3 kJ/mol

Reactant: C=C(Cl)CC(C)(CC)CO
Product: C=C=CC(C)(CC)CO.Cl
Barrier: 287 ± 3 kJ/mol
Reaction energy: 124 ± 3 kJ/mol

Reactant: C=C(Cl)CC(C)(CC)CO
Product: C=C(Cl)CC(C)CC.C=O
Barrier: 388 ± 3 kJ/mol
Reaction energy: 79 ± 3 kJ/mol

Reactant: C=C(Cl)CC(C)(CC)CO
Product: C[C@H]1C[C@H](Cl)C[C@@]1(C)CO
Barrier: 461 ± 3 kJ/mol
Reaction energy: -70 ± 3 kJ/mol

* * *

Reactant: C[C@H]1[SiH2][C@@H]1Br.N=NC=O
Product: CC1C(Br)[SiH2][NH+]1/N=C\[O-]
Barrier: 1 ± 3 kJ/mol
Reaction energy: -194 ± 3 kJ/mol

Reactant: C[C@H]1[SiH2][C@@H]1Br.N=NC=O
Product: C[C@@H]1[C@@H](Br)[Si@H]1O/C=N\N
Barrier: 132 ± 3 kJ/mol
Reaction energy: -223 ± 3 kJ/mol

* * *

Reactant: COSC(C)(C)/N=C/[SiH3]
Product: CO[SH+][C-](C)C.N#C[SiH3]
Barrier: 221 ± 3 kJ/mol
Reaction energy: 128 ± 3 kJ/mol

Reactant: COSC(C)(C)/N=C/[SiH3]
Product: COSC(C)(C)NC=[SiH2]
Barrier: 222 ± 3 kJ/mol
Reaction energy: 79 ± 3 kJ/mol

Reactant: COSC(C)(C)/N=C/[SiH3]
Product: COSC(C)(C)N1C[SiH2]1
Barrier: 275 ± 3 kJ/mol
Reaction energy: 11 ± 3 kJ/mol